Calculated reaction path (gas phase, electronic energies; ±0.5 kcal/mol)

C[C@H]1C=C[SiH2][C@H]1O → C[C@H]1C=C[Si@@H](O)C1

17
reactant, positions in Å
C 1.756 1.120 0.171
C 0.266 0.801 0.193
C -0.328 0.696 -1.196
C -1.309 -0.188 -1.434
Si -1.667 -1.091 0.139
C -0.076 -0.483 0.973
O 0.979 -1.430 0.722
H 2.154 1.188 1.182
H 2.307 0.344 -0.357
H 1.928 2.073 -0.329
H -0.248 1.624 0.703
H 0.043 1.373 -1.961
H -1.776 -0.260 -2.406
H -2.913 -0.644 0.801
H -1.687 -2.569 0.064
H -0.127 -0.263 2.043
H 0.682 -2.295 1.013

17
transition state, 56.2 kcal/mol above the reactant
C 1.710 1.161 0.349
C 0.176 1.030 0.295
C -0.348 0.888 -1.115
C -1.046 -0.213 -1.433
Si -1.222 -1.339 0.045
C -0.282 -0.127 1.096
O 0.411 -2.022 0.071
H 2.058 1.322 1.369
H 2.162 0.253 -0.044
H 2.020 2.004 -0.263
H -0.242 1.925 0.782
H -0.130 1.688 -1.814
H -1.432 -0.341 -2.436
H -2.484 -0.645 0.685
H -1.892 -2.669 -0.065
H -0.005 -0.138 2.147
H 0.528 -2.779 0.652

17
product, -49.0 kcal/mol relative to the reactant
C 1.433 1.379 0.424
C -0.063 1.096 0.281
C -0.392 0.822 -1.169
C -0.765 -0.408 -1.554
Si -0.782 -1.512 -0.080
C -0.502 -0.116 1.135
O 0.439 -2.617 -0.154
H 1.671 1.678 1.444
H 2.007 0.482 0.186
H 1.752 2.175 -0.249
H -0.607 1.991 0.594
H -0.270 1.641 -1.874
H -0.958 -0.629 -2.595
H -1.444 0.101 1.644
H -2.040 -2.256 0.159
H 0.232 -0.349 1.906
H 0.271 -3.480 0.222

Bond lengths, start to saddle to product (Å; atoms in order): Si5–H14 1.48, 1.58, 2.45; C6–O7 1.44, 2.26, 2.97; Si5–O7 2.73, 1.77, 1.65; C6–H14 2.85, 2.30, 1.09